CC(=N)C(C)=O with 7 partners: lowest computed barriers found (gas phase, electronic energies; relative to separate molecules; ±0.02 eV)

| partner | products | barrier (eV) | reaction energy (eV) |
|---|---|---|---|
| hydrazine | CC(=N)C(C)(O)NN | 1.10 | -0.74 |
| hydrogen cyanide | C=C(OC=N)C(C)=N | 1.70 | 0.16 |
| hydroxylamine | CC(=O)C(C)(N)NO | 1.56 | -0.85 |
| hydrogen sulfide | CC(=O)C(C)(N)S | 1.13 | -0.62 |
| hydrogen fluoride | CC(=O)C(C)(N)F | 1.42 | -0.55 |
| N,N-dimethylvinylamine | C=C(OCCN(C)C)C(C)=N | 2.26 | 0.09 |
| dimethylborane | CBOC(C)(C)C(C)=N | 0.74 | -1.85 |